Computed reactions, easiest found (electronic energies, gas phase; relative to separate molecules; products apart, ions in contact; closed-shell steps only)

Reactions of C/C=N\N(CF)CCl
* CC=N.F/C=N/CCl, activation energy 248 ± 9 kJ/mol   reaction energy -27 ± 2 kJ/mol
* C=C/N=N/CF.CCl, activation energy 298 ± 9 kJ/mol   reaction energy 89 ± 2 kJ/mol  (loss of chloromethane)

* * *

Reactions of COC(CC(N)=O)(OC)C(C)C
* COC(CC(=N)O)(OC)C(C)C, activation energy 204 ± 4 kJ/mol   reaction energy 53 ± 4 kJ/mol  ([1,3] hydrogen shift)
* COC(C=C=O)(OC)C(C)C.N, activation energy 345 ± 4 kJ/mol   reaction energy 164 ± 4 kJ/mol  (loss of ammonia)
* C=O.COC(CC(N)=O)C(C)C, activation energy 387 ± 9 kJ/mol   reaction energy 73 ± 4 kJ/mol  (loss of formaldehyde)

* * *

Reactions of BrOC1=NCC1.C=C(Cl)N(C)S
* C/C(Cl)=[N+](/C)S.O=C1CC=N1.[Br-], activation energy 142 ± 9 kJ/mol   reaction energy -185 ± 4 kJ/mol  (loss of bromide)
* CN(S)[C@H](Cl)C[C@]1(OBr)CC=N1, activation energy 158 ± 4 kJ/mol   reaction energy -96 ± 4 kJ/mol  (addition)
* CN(S)C(C)(Cl)N1CC=C1OBr, activation energy 175 ± 4 kJ/mol   reaction energy -51 ± 4 kJ/mol  (addition)
* CN(S)C(Cl)CN1CC=C1OBr, activation energy 202 ± 4 kJ/mol   reaction energy -35 ± 4 kJ/mol  (addition)

* * *

Reactions of OC1CON1S
* [O-]CC(O)N=[SH+], activation energy 102 ± 9 kJ/mol   reaction energy 92 ± 9 kJ/mol  (ring opening)
* OCC(O)N=S, activation energy 147 ± 2 kJ/mol   reaction energy -124 ± 9 kJ/mol
* O=CN(S)CO, activation energy 170 ± 2 kJ/mol   reaction energy -240 ± 2 kJ/mol

* * *

Reactions of COC(COC(F)(F)F)(OC)C(C)=O
* COC(CC(C)=O)(OC)OC(F)(F)F, activation energy 233 ± 4 kJ/mol   reaction energy -47 ± 4 kJ/mol
* C=O.CO/C(COC(F)(F)F)=C(\C)O, activation energy 270 ± 4 kJ/mol   reaction energy 102 ± 4 kJ/mol  (loss of formaldehyde)
* C=C(O)C(COC(F)(F)F)(OC)OC, activation energy 314 ± 4 kJ/mol   reaction energy 34 ± 4 kJ/mol  ([1,3] hydrogen shift)

* * *

Reactions of C[C@H]1CSS[C@@H](C)C1
* C[C@@H](C=S)C[C@H](C)S, activation energy 294 ± 9 kJ/mol   reaction energy 105 ± 2 kJ/mol
* CC(=S)CC(C)CS, activation energy 294 ± 9 kJ/mol   reaction energy 91 ± 2 kJ/mol
* C=CCC(C)CSS, activation energy 301 ± 9 kJ/mol   reaction energy 100 ± 2 kJ/mol
* C=C(C)CC(C)SS, activation energy 329 ± 9 kJ/mol   reaction energy 79 ± 2 kJ/mol
* C[C@H]1CS[C@](C)(S)C1, activation energy 355 ± 2 kJ/mol   reaction energy 27 ± 2 kJ/mol
* CC[C@H]1SSC[C@@H]1C, activation energy 366 ± 2 kJ/mol   reaction energy 21 ± 2 kJ/mol

* * *

Reactions of COC(CCCl)OC
* CO.CO/C=C/CCl, activation energy 284 ± 2 kJ/mol   reaction energy 85 ± 2 kJ/mol  (loss of methanol)
* COC.O=CCCCl, activation energy 320 ± 2 kJ/mol   reaction energy 53 ± 2 kJ/mol
* COC(OC)C(C)Cl, activation energy 331 ± 2 kJ/mol   reaction energy -4 ± 2 kJ/mol
* C.COC(=O)CCCl, activation energy 371 ± 9 kJ/mol   reaction energy -82 ± 2 kJ/mol  (loss of methane)

* * *

Reactions of OC/C(F)=C1/CN1
* C=C(F)C1=NC1.O, activation energy 210 ± 2 kJ/mol   reaction energy 14 ± 2 kJ/mol  (loss of water)
* OC[C@]1(F)[C@H]2CN21, activation energy 281 ± 2 kJ/mol   reaction energy -14 ± 2 kJ/mol